Loss of ketene, calculated (gas phase, no zero-point energy; products apart; closed-shell steps only; from a machine-learned potential)

(reaction energy; eV)
- CC(=O)C(C)(C=O)C(C)C → C/C(=C/O)C(C)C.C=C=O: 1.51 ± 0.02
- C=CC(CC)C(C)(C)C(=C)O → C=C=O.C=CC(CC)C(C)C: 0.68 ± 0.02
- C=C(O)C(C)(N)C=C(C)C → C/C(N)=C/C(C)C.C=C=O: 0.54 ± 0.03
- CC(=O)C(O)CC=O → C/C(O)=C/O.C=C=O: 1.44 ± 0.01
- CC(=O)[C@@]1(C=O)N[C@H]1C → C=C=O.C[C@@H]1N[C@H]1C=O: 1.31 ± 0.03
- CC(=O)OC1=C[C@@H]2CC[C@H]1C2 → C=C=O.O=C1C[C@@H]2CC[C@H]1C2: 0.79 ± 0.02